Isomers by computed energy, kJ/mol (gas phase, no zero-point energy; best shapes found)

isomer,energy
O=C(Cl)[SiH2]F,0
O=C(F)[SiH2]Cl,29 ± 2
FC1(Cl)O[SiH2]1,224 ± 1

---

isomer,energy
O=C=C1CNC(=S)SC1,0
C=C1CN(C(=S)S)C1=O,11 ± 3
O=C=C1CN=C(S)SC1,32 ± 3
O=C=C(CS)CN=C=S,45 ± 3

---

isomer,energy
NCOC[C@@H]1C[C@H]1C(=O)S,0
NCOC[C@@H]1C[C@H]1C(O)=S,8 ± 3
C=C(/C=C(/O)S)COCN,56 ± 3

---

isomer,energy
NC(=O)C1CCC1=S,0
NC(=O)C(=S)C1CC1,10 ± 2
NC(=O)C1(C=S)CC1,12 ± 2
NC(=O)[C@@]12CC[C@@H]1S2,14 ± 2
NC(=O)C1=CCC1S,31 ± 2
NC(=O)C1(S)C=CC1,49 ± 2
N=C(O)[C@@]12CC[C@@H]1S2,71 ± 2

---

isomer,energy
CC1CC(=O)CC1=O,0
C=C1OC(=O)CC1C,5 ± 1
CC(=O)C(C)C=C=O,83 ± 1
C=C=C(C)CC(=O)O,93 ± 1
C#CC(C)CC(=O)O,99 ± 1
C=C1OC(O)=CC1C,104 ± 1
C=C(O)C(C)C=C=O,133 ± 1

---

isomer,energy
O=NC(S)(Cl)OCO,0
OCOC1(Cl)SN1O,21 ± 2
O=[NH+]C([S-])(Cl)OCO,48 ± 3